Calculated reactions, lowest barriers found (electronic energies, gas phase; reactants and products apart; closed-shell steps only; from a machine-learned potential)

**FC(=C=S)C#CC1CC1**

| product | barrier (kJ/mol) | reaction energy (kJ/mol) | kind |
|---|---|---|---|
| FC(=C=C=C1CC1)C=S | 297 ± 3 | 26 ± 3 | [1,5] hydrogen shift |
| C=CC=C=CC(F)=C=S | 406 ± 9 | -38 ± 3 |  |

**CC/C(C)=C(\N)C(N)CC**

| product | barrier (kJ/mol) | reaction energy (kJ/mol) | kind |
|---|---|---|---|
| C.C=C(C)C(=N)C(N)CC | 297 ± 3 | 63 ± 3 | loss of methane |
| CC/C(C)=C(\[NH3+])[C-](N)CC | 325 ± 3 | 250 ± 3 | [1,3] hydrogen shift |
| CC.CC/C(C)=C(\N)C=N | 423 ± 3 | 52 ± 3 | loss of ethane |
| CC/C(C)=C(\N)CC(C)N | 466 ± 3 | -8 ± 3 |  |

**C#CB(C=C)CC**

| product | barrier (kJ/mol) | reaction energy (kJ/mol) | kind |
|---|---|---|---|
| C#CBC=C.C=C | 150 ± 2 | 143 ± 2 | loss of ethylene |
| CCB1C2=CCC12 | 255 ± 9 | 181 ± 2 |  |
| C=C.C=C=BC=C | 280 ± 2 | 221 ± 2 | loss of ethylene |
| C=CB1C=CCC1 | 356 ± 9 | -111 ± 2 |  |
| CC/B=C1/C=CC1 | 398 ± 2 | 121 ± 2 |  |

**N=CCC1=CCC1=O**

| product | barrier (kJ/mol) | reaction energy (kJ/mol) | kind |
|---|---|---|---|
| C#N.C=C1CCC1=O | 189 ± 3 | 40 ± 2 | loss of hydrogen cyanide |
| OC12CC=C1CC=N2 | 258 ± 2 | 56 ± 2 |  |
| O=C1C[C@H]2N=CC[C@H]12 | 366 ± 3 | 61 ± 2 |  |
| C#N.CC1=CCC1=O | 407 ± 3 | 30 ± 2 | loss of hydrogen cyanide |

**C=C(C)/C=C(/Br)C=O**

| product | barrier (kJ/mol) | reaction energy (kJ/mol) | kind |
|---|---|---|---|
| CC1=CC(Br)=COC1 | 90 ± 2 | -20 ± 2 | ring closure (ring of 6) |
| CC1=CC(Br)(C=O)C1 | 129 ± 2 | 15 ± 2 | ring closure (ring of 4) |
| CC(C)=CC(Br)=C=O | 134 ± 2 | 7 ± 2 | [1,5] hydrogen shift |
| CC1=CC(Br)C(=O)C1 | 177 ± 2 | -103 ± 2 |  |
| CC1=C[C@]2(Br)O[C@@H]2C1 | 181 ± 9 | 11 ± 2 |  |
| C=C1C=C(Br)C(O)C1 | 200 ± 2 | -46 ± 2 |  |
| C[C@]12C[C@H]1C(Br)=CO2 | 213 ± 9 | 25 ± 2 |  |
| CC1=CC1/C(Br)=C\O | 275 ± 2 | 155 ± 2 |  |

**C/C=N\CBr**

| product | barrier (kJ/mol) | reaction energy (kJ/mol) | kind |
|---|---|---|---|
| C=NC(C)Br | 127 ± 2 | -14 ± 1 | [1,3] shift of a group |

**C[C@H]([SiH3])C(=N)[C@H](Cl)Br**

| product | barrier (kJ/mol) | reaction energy (kJ/mol) | kind |
|---|---|---|---|
| C/C=C(\N[SiH3])C(Cl)Br | 215 ± 2 | -46 ± 2 | [1,3] shift of a group |
| CC([SiH3])/C(N)=C(\Cl)Br | 246 ± 2 | 8 ± 2 | [1,3] hydrogen shift |
| C[C@H]([SiH3])[C@H](Cl)C(=N)Br | 340 ± 2 | -12 ± 2 |  |
| C[C@@H]1[SiH2]N[C@@H]1[C@H](Cl)Br | 340 ± 2 | -52 ± 2 |  |
| C/C([SiH3])=C(/N)C(Cl)Br | 354 ± 2 | 7 ± 2 | [1,3] hydrogen shift |

**CC(C)N(C)[SiH3]**

| product | barrier (kJ/mol) | reaction energy (kJ/mol) | kind |
|---|---|---|---|
| C=CC.CN[SiH3] | 306 ± 2 | 79 ± 2 | loss of propene |
| C=NC(C)C.[SiH4] | 343 ± 2 | 145 ± 2 |  |
| CC(C)N1C[SiH2]1.[H][H] | 371 ± 2 | 189 ± 2 | loss of hydrogen |
| CCCN(C)[SiH3] | 458 ± 2 | 5 ± 2 |  |

**CC=C=C=C(F)/C=C/C**

| product | barrier (kJ/mol) | reaction energy (kJ/mol) | kind |
|---|---|---|---|
| C[C@H]1C#CC(F)=C[C@H]1C | 179 ± 3 | 75 ± 3 | ring closure (ring of 6) |
| C[C@H]1C#CC(F)=C[C@@H]1C | 189 ± 3 | 75 ± 3 | ring closure (ring of 6) |
| C=CC1C(F)=C1/C=C/C | 259 ± 3 | 71 ± 3 |  |
| C=CC#CC(F)/C=C/C | 275 ± 3 | -4 ± 3 | [1,5] hydrogen shift |

**C[C@H]1CN=C[C@H](O)O1**

| product | barrier (kJ/mol) | reaction energy (kJ/mol) | kind |
|---|---|---|---|
| CC(O)C/N=C\C=O | 199 ± 2 | 48 ± 2 |  |
| C=N/C=C/O.CC=O | 231 ± 2 | 127 ± 2 | retro-[4+2] cycloaddition |
| CC1C=NC=CO1.O | 287 ± 2 | 63 ± 2 | loss of water |
| C=CC/N=C\C(O)O | 301 ± 2 | 80 ± 2 |  |
| C[C@H]1CN[C@@H]2O[C@@H]2O1 | 301 ± 2 | 61 ± 2 |  |
| C/C=C/N=C\C(O)O | 312 ± 2 | 51 ± 2 |  |

**CC1=C(F)OCCO1**

| product | barrier (kJ/mol) | reaction energy (kJ/mol) | kind |
|---|---|---|---|
| C=C.CC(=O)C(=O)F | 190 ± 2 | -11 ± 2 | retro-[4+2] cycloaddition |

**CN1C=CSC1.OCNO**

| product | barrier (kJ/mol) | reaction energy (kJ/mol) | kind |
|---|---|---|---|
| CN1CSCC1ONCO | 149 ± 3 | -67 ± 3 | addition |
| CN1CSCC1N(O)CO | 185 ± 3 | -76 ± 3 | addition |
| CN1CSC(ONCO)C1 | 201 ± 3 | -40 ± 3 | addition |
| CN1CSC(N(O)CO)C1 | 208 ± 9 | -53 ± 3 | addition |
| CN1CSC(OCNO)C1 | 229 ± 3 | -43 ± 3 | addition |